[1,3] shift of a group: 6 computed examples (electronic energies, gas phase; closed-shell steps only; from a machine-learned potential)

(barrier, reaction energy; kcal/mol)
- C#CCCOCOC(C)=O → C=C=CCOCOC(C)=O: 74.1 ± 0.4, -0.7 ± 0.4
- CCC(=C=O)CN=O → C=C(CC)C(=O)N=O: 29.1 ± 2.1, -3.4 ± 2.1
- OC/C(O)=C\S → C=C(O)C(O)S: 75.9 ± 0.4, -1.4 ± 0.4
- CN/C(=N/C(C)F)OC → CC(F)/N=C(\[O-])[NH+](C)C: 64.8 ± 0.6, 1.4 ± 0.6
- CC#CCOCCl → C=C=C(C)OCCl: 69.5 ± 0.5, -0.8 ± 0.5
- C=NN=C=CN → C=NC(N)C#N: 17.5 ± 2.1, -45.0 ± 0.4